Computed reactions, easiest found (gas phase, no zero-point energy; reactants and products apart; closed-shell steps only; machine-learned potential)

reaction, barrier, reaction energy (kcal/mol)
C/C(C=S)=N\S.C=CC(N)C=S>>C[C@@H]([C@@H](N)C=S)[C@](C)(C=S)N=S  34.0 ± 0.8  2.7 ± 2.2
C/C(C=S)=N\S.C=CC(N)C=S>>C/C(C=S)=N\S[C@@H](C)[C@H](N)C=S  34.9 ± 0.9  -28.2 ± 0.8
C/C(C=S)=N\S.C=CC(N)C=S>>C/C(C=S)=N\S[C@@H](C)[C@@H](N)C=S  35.2 ± 0.9  -28.0 ± 0.8
C/C(C=S)=N\S.C=CC(N)C=S>>C[C@@H]([C@H](N)C=S)[C@](C)(C=S)N=S  40.9 ± 2.2  -1.4 ± 2.2
CCC(N)(C#CF)[SiH2]C>>CC[C@@]1(N)/C(=C/F)[Si@H]1C  47.3 ± 0.8  -15.2 ± 0.7
CCC(N)(C#CF)[SiH2]C>>CC/C([C]F)=C(/N)[SiH2]C  57.5 ± 0.6  3.7 ± 0.6
CCC(N)(C#CF)[SiH2]C>>C#CF.CCC(=N)[SiH2]C  68.1 ± 0.6  21.2 ± 0.6
CCC(N)(C#CF)[SiH2]C>>CCC1([SiH2]C)N/C1=C/F  74.0 ± 0.7  -9.8 ± 0.6
CCC(N)(C#CF)[SiH2]C>>C/C=C(\C#CF)[SiH2]C.N  74.6 ± 0.6  7.5 ± 0.6
CCC(N)(C#CF)[SiH2]C>>CC.C[SiH2]C(=N)C#CF  104.9 ± 0.6  17.6 ± 0.6
CC1=CC1(O)F.NCC(O)CF>>C[C@@]1(O[C@H](CN)CF)C[C@]1(O)F  46.0 ± 0.8  -27.0 ± 0.8
CCOC1CCC(=N)O1>>CCOC1CCC(=O)N1  63.1 ± 0.6  -13.8 ± 0.6
CCOC1CCC(=N)O1>>CCOC(O)CCC#N  68.7 ± 0.6  3.7 ± 0.6
CCOC1CCC(=N)O1>>C=C.N=C1CCC(O)O1  73.2 ± 0.6  18.7 ± 0.6
CCOC1CCC(=N)O1>>CCOC(O)CC=C=N  84.6 ± 0.6  29.4 ± 0.6
CCOC1CCC(=N)O1>>CCOC(=O)CCC=N  86.5 ± 0.7  -4.0 ± 0.6
CCOC1CCC(=N)O1>>CCOC(CC)OC#N  105.1 ± 0.6  19.6 ± 0.6